Computed reactions and their energies (gas phase, no zero-point energy; products apart; closed-shell steps only)

COC1=C(NN)C1C
1. C[C@H]1C(=O)[C@@]1(C)NN; reaction energy -133 ± 2 kJ/mol  ([1,3] shift of a group)
2. C.COC1=CC/1=N\N; reaction energy +43 ± 2 kJ/mol  (loss of methane)
C/N=N\[C@H](S)[C@@H](C)CCl
1. C/N=[NH+]\[C@H]([S-])[C@@H](C)CCl; reaction energy +71 ± 3 kJ/mol  ([1,3] hydrogen shift)
2. C=N/N=C/C(C)CCl.S; reaction energy +23 ± 3 kJ/mol  (loss of hydrogen sulfide)
3. C=CCCl.CN/N=C/S; reaction energy +85 ± 3 kJ/mol
4. C=C(C)C(S)/N=N\C.Cl; reaction energy +82 ± 3 kJ/mol  (loss of hydrogen chloride)
5. CNN1S[C@@H]1[C@@H](C)CCl; reaction energy +41 ± 3 kJ/mol
C[C@H]1CC[C@@]1(N)C=O
1. C=CCC/C(N)=C\O; reaction energy +30 ± 2 kJ/mol
2. CCCCC(N)=C=O; reaction energy +17 ± 2 kJ/mol
3. C=CCC/C(N)=C/O; reaction energy +18 ± 2 kJ/mol
O=C(Cl)C1=C=NC=C1
1. N#CC1(C(=O)Cl)C=C1; reaction energy -130 ± 9 kJ/mol  ([1,3] shift of a group)
CC[SiH2]C(O)C(C)(C)CC
1. CC[SiH](O)CC(C)(C)CC; reaction energy -196 ± 3 kJ/mol
2. CCC(C)C.CC[SiH2]C=O; reaction energy +75 ± 3 kJ/mol
CCCC(C)P
1. C=CCCC.P; reaction energy +104 ± 2 kJ/mol
2. CC=P.CCC; reaction energy +88 ± 2 kJ/mol
3. C.CCCC=P; reaction energy +78 ± 2 kJ/mol  (loss of methane)
4. CC1CCCP1.[H][H]; reaction energy +60 ± 2 kJ/mol  (loss of hydrogen)
5. CCCCCP; reaction energy -1 ± 2 kJ/mol